Calculated reactions and barriers (gas phase, electronic energies; reactants and products apart; closed-shell steps only; from a machine-learned potential)

Br[C:4]1=[CH:5]C=CO1.FC(=[O:1])[O:2][O:3]N1NS1 → FC([O:1][C@@H:5]1C=CO[C@:4]1(Br)[O:3]N1NS1)=[O:2] (two become one): broken O2-O3; formed O1-C5, O3-C4; energy change -275 ± 4 kJ/mol; activation energy 110 ± 9 kJ/mol

C=C1[CH:3]=N[CH2:4]1.CC(N)(N)[N:1]=[S:2] → C=C1[CH:3]([S:2][NH:1]C(C)(N)N)N=[CH:4]1 (addition): broken C4-H5; formed N1-H5, S2-C3; energy change -164 ± 9 kJ/mol; activation energy 76 ± 9 kJ/mol

C1=N[CH2:4]C1=[CH2:3].CC(N)(N)[N:1]=[S:2] → CC(N)(N)[NH:1][S:2][CH2:3]C1=CN=[CH:4]1 (addition): broken C4-H5; formed N1-H5, S2-C3; energy change -16 ± 9 kJ/mol; activation energy 90 ± 9 kJ/mol

C1=NC[C:5]1=[CH2:4].C[C:1](N)(N=[S:3])[NH2:2] → C/[C:1](N)=N/[S:3][C:5]1([CH2:4][NH2:2])C=NC1 (two become one): broken C1-N2; formed N2-C4, S3-C5; energy change -203 ± 9 kJ/mol; activation energy 99 ± 9 kJ/mol

CC(C)SC(=[O:1])[NH:2]O → CC(C)S/C([OH:1])=[N:2]\O ([1,3] hydrogen shift): broken N2-H3; formed O1-H3; energy change 42 ± 2 kJ/mol; activation energy 195 ± 2 kJ/mol

CC(C)[S:1]C(=O)[NH:2]O → CC(C)[SH+:1]/C([O-])=[N:2]/O ([1,3] hydrogen shift): broken N2-H3; formed S1-H3; energy change 163 ± 2 kJ/mol; activation energy 197 ± 2 kJ/mol

C[CH:2]([CH3:1])[S:3]C(NO)=[O:4] → C[CH:2]=[CH2:1].ONC(=[S:3])[OH:4] (loss of propene): broken C1-H5, C2-S3; formed O4-H5; energy change 116 ± 2 kJ/mol; activation energy 215 ± 2 kJ/mol